Lowest calculated barriers found (electronic energies, gas phase; products apart; closed-shell steps only; machine-learned potential, ±0.6 kcal/mol)

# C=N[C@@H](O)O[C@H](O)Cl
  C=NC(O)OC=O.Cl   barrier 19.5 kcal/mol, ΔE = -4.0 kcal/mol  (loss of hydrogen chloride)
  O/C=N/CCl.O=CO   barrier 20.6 kcal/mol, ΔE = -11.7 kcal/mol  (loss of formic acid)
  C/N=C/O.O=C(O)Cl   barrier 36.9 kcal/mol, ΔE = -14.0 kcal/mol
  C=N.O=COC(O)Cl   barrier 43.2 kcal/mol, ΔE = +4.7 kcal/mol
  C=NC=O.OC(O)Cl   barrier 46.6 kcal/mol, ΔE = +8.3 kcal/mol

# C=N/C=N\[SiH2]F
  C/N=C\N=[SiH]/F   barrier 23.3 kcal/mol, ΔE = +15.7 kcal/mol  ([1,5] hydrogen shift)
  F[SiH]1C=NC=N1.[H][H]   barrier 70.5 kcal/mol, ΔE = +17.6 kcal/mol  (loss of hydrogen)

# C=C1C[C@@](C)(O)C[C@@]1(N)C#N
  C=C(C)C(N)(C#N)CC(C)=O   barrier 51.4 kcal/mol, ΔE = +2.7 kcal/mol
  C=C(CC(C)=O)C(C)(N)C#N   barrier 84.5 kcal/mol, ΔE = +3.5 kcal/mol

# C=NCC(C)N(C)CC
  C=CCN=C.CCNC   barrier 70.1 kcal/mol, ΔE = +20.4 kcal/mol
  C=C.C=NCC(C)NC   barrier 70.4 kcal/mol, ΔE = +18.6 kcal/mol  (loss of ethylene)
  [CH]NCC(C)N(C)CC   barrier 84.0 kcal/mol, ΔE = +34.1 kcal/mol  ([1,2] hydrogen shift)